Computed reactant, transition state and product (gas phase, electronic energies; from a machine-learned potential, ±2 kJ/mol)

C=C(C)/C(C)=C(\C)Br → C=C(Br)C(C)=C(C)C ([1,5] hydrogen shift)

Start (Å)
C -0.61 1.73 -0.77
C -0.38 0.87 0.22
C -0.25 1.30 1.65
C -0.29 -0.60 -0.02
C -1.30 -1.43 0.71
C 0.67 -1.10 -0.80
C 1.77 -0.39 -1.53
Br 0.78 -2.99 -1.07
H -0.70 2.79 -0.57
H -0.73 1.40 -1.79
H -1.02 0.84 2.27
H -0.33 2.38 1.74
H 0.72 1.00 2.06
H -2.21 -0.86 0.88
H -0.92 -1.75 1.69
H -1.55 -2.33 0.15
H 1.74 0.68 -1.30
H 1.66 -0.52 -2.60
H 2.74 -0.80 -1.24

Saddle point (Å), 163 kJ/mol above the start
C 0.27 1.65 -0.70
C -0.32 0.74 0.20
C -0.80 1.24 1.54
C -0.28 -0.65 -0.02
C -0.99 -1.58 0.93
C 0.67 -1.14 -0.92
C 1.37 -0.36 -1.87
Br 1.38 -2.88 -0.57
H 0.48 2.64 -0.30
H -0.10 1.70 -1.72
H -1.88 1.33 1.55
H -0.39 2.23 1.72
H -0.51 0.58 2.36
H -1.91 -1.12 1.30
H -0.37 -1.83 1.79
H -1.25 -2.51 0.44
H 1.32 0.86 -1.16
H 0.79 0.09 -2.67
H 2.32 -0.75 -2.20

Product (Å), 9 kJ/mol from the start
C 0.84 1.71 -0.35
C -0.07 0.73 0.33
C -1.00 1.33 1.35
C -0.08 -0.59 0.08
C -0.98 -1.55 0.82
C 0.80 -1.21 -0.92
C 0.82 -0.98 -2.23
Br 2.00 -2.51 -0.20
H 1.37 2.30 0.41
H 0.27 2.42 -0.95
H -2.02 1.39 0.98
H -0.69 2.35 1.60
H -1.02 0.75 2.27
H -1.92 -1.07 1.11
H -0.50 -1.91 1.73
H -1.21 -2.41 0.21
H 1.57 1.23 -0.99
H 0.12 -0.26 -2.65
H 1.49 -1.49 -2.90

Bond lengths, start to saddle to product (Å; atoms in order): C7–H17 1.09, 1.41, 2.65; C1–H17 2.64, 1.39, 1.08